Lowest calculated barriers found (gas phase, no zero-point energy; reactants and products apart; closed-shell steps only; from a machine-learned potential)

product, barrier, reaction energy (kcal/mol)

Reactions of NC(=O)n1cnc(=O)s1
N=C(O)n1cnc(=O)s1	52.5 ± 0.6	15.9 ± 0.6
N=C=O.O=c1[nH]cns1	54.8 ± 0.6	8.4 ± 0.6
N=C=O.O=c1nc[nH]s1	56.5 ± 0.7	18.9 ± 0.6
NC(=O)/N=C/N=C1/OS1	57.4 ± 0.6	56.9 ± 0.6
NC(=O)n1[c-][nH+]c(=O)s1	72.4 ± 0.6	15.9 ± 0.6


Reactions of C=C1C=CC[SiH]1C
C=C/C=C1/C[SiH]1C	65.5 ± 0.5	39.1 ± 0.5
CC1=CC=C[SiH]1C	77.6 ± 0.5	0.7 ± 0.5
C[Si@@H]1C[C@H]2C=C1C2	86.5 ± 0.6	66.6 ± 0.5
CC1=[Si](C)CC=C1	87.9 ± 0.6	22.0 ± 0.5


Reactions of CSC1CC1=N.OC1=C(S)CC1
CS[C@@H]1C[C@@]1(N)[C@@]1(O)CCC1=S	10.1 ± 0.8	-37.4 ± 0.8
CS[C@@H]1C[C@@]1(N)[C@@]1(S)CCC1=O	15.4 ± 0.8	-46.7 ± 0.8
CS[C@@H]1C[C@@H]1N[C@]1(O)CCC1=S	23.1 ± 0.9	-32.6 ± 0.8
CS[C@@H]1C[C@@]1(N)[C@@]1(S)CC=C1O	28.5 ± 0.8	-35.7 ± 0.8
CS[C@@H]1C[C@@H]1N[C@@]1(S)CCC1=O	33.8 ± 0.8	-37.6 ± 0.9
CS[C@@H]1C=C1N[C@]1(O)CC[C@H]1S	48.4 ± 0.9	-12.6 ± 0.8


Reactions of CNCOSN.O=c1ocns1
CN(COSN)C1(O)OC=NS1	37.7 ± 0.8	2.1 ± 0.8
CNCOSNC1(O)OC=NS1	53.3 ± 0.8	3.2 ± 0.8
CNCOSNC1NSC(=O)O1	54.2 ± 0.8	-5.5 ± 0.8


Reactions of COCN(C)C(C)C
C=O.CC(C)N(C)C	69.1 ± 0.6	13.1 ± 0.6
C=CC.CNCOC	71.0 ± 0.6	19.0 ± 0.6


Reactions of C=C(C)C1(C=S)CCN1
C=C(C)C1=CSNCC1	43.7 ± 2.1	-20.1 ± 0.6
C=C1CSCC12CCN2	59.6 ± 2.1	-13.7 ± 0.7
C=C(C)C1=NCC1.C=S	60.0 ± 0.6	20.4 ± 0.6
C=C(C)C(=C)C=S.C=N	64.4 ± 2.1	14.5 ± 0.6


Reactions of O=C1CNN1S
C=N.O=C=NS	34.7 ± 0.4	-8.2 ± 0.4
O=C1C[NH2+]N1[S-]	35.2 ± 0.5	23.4 ± 0.4
O=CCNN=S	70.8 ± 0.5	1.8 ± 0.4


Reactions of N=CCF.O=C=NCCO
[O-]C(=N\CCO)/[NH+]=C/CF	14.8 ± 0.7	8.0 ± 0.7
NC(CF)C(=O)/N=C\CO	39.2 ± 0.7	-8.6 ± 0.7
NC(CF)OCCN=C=O	41.2 ± 0.7	-19.8 ± 0.7
OCC/N=C(O)\N=C\CF	42.4 ± 0.7	-4.2 ± 0.7